[1,3] hydrogen shift, calculated barrier and reaction energy (gas phase, no zero-point energy; closed-shell steps only; machine-learned potential)

(barrier, reaction energy; kcal/mol)
CN1SCCP1S → C[NH+]1SCCP1[S-]: 26.2 ± 0.5, 6.8 ± 0.5
C=C(O)N(C)CC(C)C → C=C([O-])[NH+](C)CC(C)C: 35.6 ± 0.6, 13.3 ± 0.6
CO/C=C/C(N)[O-] → CO/C=[C-]/C(N)O: 39.7 ± 0.5, 15.5 ± 0.5
CO/C(O)=C(/C)CF → COC(=O)C(C)CF: 50.8 ± 0.6, -27.1 ± 0.6
CC(C)(NN)C(Cl)N=S → CC(C)(NN)/C(Cl)=N\S: 51.4 ± 2.1, -15.3 ± 2.1
C=C=NC(=O)C(C)=C(N)N → C=C=N/C([O-])=C(/C)C(=N)[NH3+]: 52.2 ± 0.7, 32.2 ± 0.7
CC(=O)O/C=C/C=[SH+] → CC(=O)/[O+]=C\CC=S: 55.6 ± 0.6, 27.2 ± 0.6
CN(C)CN=C=S → CN(C)/C=N/C=S: 59.6 ± 0.5, 5.0 ± 0.5
CC1(CN=O)CCCC1 → CC1(/C=N/O)CCCC1: 60.1 ± 0.6, -16.3 ± 0.6
CC(=S)[C@@H](F)[C@H](C)Cl → C/C(S)=C(\F)C(C)Cl: 62.0 ± 0.6, 2.3 ± 0.6
O=[N+]([O-])CN=C=S → [O-]N(O)/C=N\C#[S+]: 62.2 ± 0.5, 8.9 ± 0.5
CC(C)(/N=C/CCl)C(N)CO → CC(C)(N/C=C/Cl)C(N)CO: 66.8 ± 0.8, 7.2 ± 0.8
CN1CCNC(=N)C1S → CN1CCNC(N)=C1S: 67.4 ± 0.7, 7.4 ± 0.6
CC1CCCCC1=O → CC1CCCC=C1O: 69.7 ± 0.3, 10.6 ± 0.3
CC(=O)CCN=C=S → C=C(O)CCN=C=S: 70.0 ± 0.6, 10.0 ± 0.6
O=C(CCl)OC1CNC1 → O/C(=C/Cl)OC1CNC1: 70.4 ± 0.6, 26.9 ± 0.6
N#Cc1ccc(CN=C=S)cc1 → N#Cc1ccc(/C=N/C=S)cc1: 73.0 ± 0.8, 15.6 ± 0.9
CCC[C@@H]1C[C@@]1(C)N → CCC[C-]1CC1(C)[NH3+]: 73.5 ± 0.6, 72.2 ± 0.6
CCC(=S)C(=O)C(C)C → CCC(=S)C(O)=C(C)C: 74.5 ± 0.6, 7.3 ± 0.6
C=C=CC(C)OC(C)=O → C=C=CC(C)OC(=C)O: 74.6 ± 0.4, 27.3 ± 0.4
COC1=CCC(=O)S1 → COc1ccc(O)s1: 75.0 ± 0.6, 9.4 ± 0.6
COc1ccc(CN=C=S)cc1 → COc1ccc(/C=N/C=S)cc1: 81.7 ± 0.8, 13.6 ± 0.9
OCCN=C=S → OC/C=N/C=S: 81.7 ± 0.5, 20.2 ± 0.4
N#CCN=C=S → N#C/C=N/C=S: 83.2 ± 0.4, 18.3 ± 0.4
C=C1N[SiH2]CC1N → [CH-]=C1[NH2+][SiH2]CC1N: 83.6 ± 0.5, 75.7 ± 0.5